Computed reactions, easiest found (electronic energies, gas phase; products apart)

# CCCC(N)(Cl)C(C)=O
1. CCCC(=N)C(C)=O.Cl; energy change 16 ± 1 kcal/mol, activation energy 27 ± 1 kcal/mol  (loss of hydrogen chloride)
2. CC/C=C(\N)C(C)=O.Cl; energy change 14 ± 1 kcal/mol, activation energy 71 ± 1 kcal/mol  (loss of hydrogen chloride)
3. C=C(O)C(N)(Cl)CCC; energy change 11 ± 1 kcal/mol, activation energy 79 ± 1 kcal/mol  ([1,3] hydrogen shift)
4. CC/C=C(\Cl)C(C)=O.N; energy change 19 ± 1 kcal/mol, activation energy 83 ± 1 kcal/mol  (loss of ammonia)
5. C[C@]1(O)CCC[C@]1(N)Cl; energy change 0 ± 1 kcal/mol, activation energy 88 ± 2 kcal/mol
6. C=C=O.CCCC(N)Cl; energy change 29 ± 1 kcal/mol, activation energy 97 ± 1 kcal/mol  (loss of ketene)
7. CC(=O)C(=N)Cl.CCC; energy change 22 ± 1 kcal/mol, activation energy 111 ± 1 kcal/mol

# CC(C)N(C)C(C)Br
1. Br.C=CN(C)C(C)C; energy change 23 ± 1 kcal/mol, activation energy 22 ± 1 kcal/mol  (loss of hydrogen bromide)